Isomers by computed energy, kcal/mol (electronic energies, gas phase; best shapes found; ±0.6 kcal/mol)

C[C@](F)(OC=O)[C@@H](Cl)CO  0.0
C[C@]1(F)O[C@@H](Cl)O[C@H]1CO  4.9
C[C@H]1O[C@@H](Cl)O[C@]1(F)CO  5.1
C/C(F)=C(\CO)OC(O)Cl  25.7
C=C(F)[C@H](CO)O[C@@H](O)Cl  27.2

C=[N+](CCCl)[B-](F)(F)F  0.0
C[N+]1([B-](F)(F)F)CC1Cl  15.3
F[B-](F)(F)[N+]1(CCl)CC1  16.6

CN/C=C(Cl)/C(C)=C/[SiH2]O  0.0
CNC/C(Cl)=C(\C)C1O[SiH2]1  42.7
CNC/C(Cl)=C(\C)C1[OH+][SiH-]1  73.8

CC(=O)SN(C)N  0.0
CN1NC(C)(O)S1  17.9
C=C(O)SN(C)N  23.2

CCC[SiH]1CNC1=O  0.0
C[C@H]1C[Si@@H](CN)C1=O  17.1
C[C@H](C=O)C[Si@H]1CN1  18.2
C[C@H]1C[Si@H]2CN[C@@]12O  29.9

C=C(C)C1CC(C)=NO1  0.0
C[C@@]12C=C[C@@](C)(C1)NO2  8.0
CC1=CCC(C)(N=O)C1  9.5
C=C1C[C@]2(C)C[C@H]1N2O  19.9